Calculated reactions, lowest barriers found (gas phase, electronic energies; reactants and products apart; closed-shell steps only; machine-learned potential)

reaction, barrier, reaction energy (kcal/mol)
C=CC(N)(F)CN>>C=CC(=N)CN.F  37 ± 1  +15 ± 1
C=CC(N)(F)CN>>C=C/C(N)=C\N.F  46 ± 1  +15 ± 1
C=CC(N)(F)CN>>C=C=C(N)CN.F  48 ± 1  +31 ± 1
C=CC(N)(F)CN>>NC/C(N)=C/CF  49 ± 1  +3 ± 1
C=CC(N)(F)CN>>C/C=C(/N)F.C=N  56 ± 1  +26 ± 1
C=CC(N)(F)CN>>C[C@H]1NC[C@@]1(N)F  77 ± 1  +8 ± 1
C=CC(N)(F)CN>>NC1(F)CCNC1  100 ± 1  -10 ± 1
C=CC(N)(F)CN>>C=CC(N)F.C=N  107 ± 1  +27 ± 1
CCC(CC)C(=O)F>>CCC(=C=O)CC.F  62 ± 1  +33 ± 1
CCC(CC)C(=O)F>>C=C.CC/C=C(/O)F  69 ± 1  +51 ± 1
CCC(CC)C(=O)F>>C=C.CC/C=C(\O)F  70 ± 1  +51 ± 1
CCC(CC)C(=O)F>>CCC(CC)=C(O)F  83 ± 1  +24 ± 1
CCC(CC)C(=O)F>>CCC(F)CC.[C-]#[O+]  90 ± 1  +17 ± 1
CCC(CC)C(=O)F>>CC[C@H]1[C@H](C)[C@@]1(O)F  103 ± 2  +31 ± 1
CCC(CC)C(=O)F>>CCC(C=O)CCF  105 ± 1  +22 ± 1
CCC(CC)C(=O)F>>C=CCC.CC(=O)F  109 ± 1  +24 ± 1
NC(O)CCC(=O)O>>N.O=CCCC(=O)O  37 ± 1  +10 ± 1
NC(O)CCC(=O)O>>NC1CCC(O)(O)O1  44 ± 1  +5 ± 1
NC(O)CCC(=O)O>>OC1CCC(O)(O)N1  47 ± 1  +8 ± 1
NC(O)CCC(=O)O>>N=CCCC(=O)O.O  52 ± 1  +12 ± 1
C/C(O)=[O+]/Cc1ccc(C(F)(F)F)cc1>>CC(=O)OCC1=C[CH+]C(C(F)(F)F)=CC1  24 ± 1  +21 ± 1
C=CC(P)CBr.CC(C)C(=N)O>>CC(C)C(=O)NCCC(P)CBr  30 ± 1  -31 ± 1
C=CC(P)CBr.CC(C)C(=N)O>>CC(C)C(=O)N[C@H](C)[C@H](P)CBr  30 ± 1  -33 ± 1
C=CC(P)CBr.CC(C)C(=N)O>>CC(C)/C(O)=N/[C@H](C)[C@H](P)CBr  52 ± 1  -17 ± 1
CN(S)CCS>>C/[N+]([S-])=C\CS.[H][H]  51 ± 1  +35 ± 1
CN(S)CCS>>C=CS.CNS  67 ± 1  +20 ± 1
CN(S)CCS>>CSCCNS  74 ± 1  -3 ± 1
CN(S)CCS>>C=C.CN(S)S  75 ± 1  +33 ± 1
CN(S)CCS>>C=CN(C)S.S  75 ± 1  +17 ± 1
CN(S)CCS>>C=S.CN(C)S  78 ± 1  +30 ± 1
C1[B-]23C[N+]12C3.CC1(F)CO1>>C=[N+]1C[B-]2(COC2(C)F)C1  50 ± 1  -27 ± 1
C=C(OCC)[C@H]1C[C@H](C)O1>>C=C(C=O)OCC.C=CC  67 ± 1  +9 ± 1
C=C(OCC)[C@H]1C[C@H](C)O1>>C=CCC(O)C(=C)OCC  68 ± 1  -4 ± 1
C=C(OCC)[C@H]1C[C@H](C)O1>>C=C.C=C(O)[C@H]1C[C@H](C)O1  72 ± 1  +18 ± 1
C=C(OCC)[C@H]1C[C@H](C)O1>>C#C[C@H]1C[C@H](C)O1.CCO  84 ± 1  +38 ± 1
C=C(OCC)[C@H]1C[C@H](C)O1>>C=C(OCC)C(O)/C=C/C  93 ± 1  -5 ± 1
C[SiH](C)C(C)(C)CS>>C=C(C)C.C[SiH](C)S  60 ± 1  0 ± 1
C[SiH](C)C(C)(C)CS>>C[SiH](C)CC(C)(C)S  68 ± 1  -3 ± 1
C[SiH](C)C(C)(C)CS>>CC(C)CS[SiH](C)C  69 ± 1  -19 ± 1
C[SiH](C)C(C)(C)CS>>CC1(C)C[Si]1(C)C.S  78 ± 2  +27 ± 1
C[SiH](C)C(C)(C)CS>>C[SiH](C)C(C)(C)C=S.[H][H]  80 ± 1  +30 ± 1
C[SiH](C)C(C)(C)CS>>CCC(C)(S)[SiH](C)C  85 ± 1  -2 ± 1
C[SiH](C)C(C)(C)CS>>C.C=[SiH]C(C)(C)CS  94 ± 1  +52 ± 1
C[SiH](C)C(C)(C)CS>>C=[SiH]C.CC(C)CS  96 ± 1  +50 ± 1
C[SiH](C)C(C)(C)CS>>CC(CS)[Si](C)(C)C  98 ± 2  -10 ± 1
C[SiH](C)C(C)(C)CS>>C=C(C)[SiH](C)C.CS  102 ± 1  +22 ± 1
C=CNN(Cl)COSNC>>C=C/N=N/COSNC.Cl  18 ± 1  -7 ± 1
C=CNN(Cl)COSNC>>C=CN/N=C\OSNC.Cl  27 ± 1  -16 ± 1
C=CNN(Cl)COSNC>>CC=N.CNSO/C=N/Cl  46 ± 1  -12 ± 1
C=CNN(Cl)COSNC>>C/C=N/N(Cl)COSNC  65 ± 1  -6 ± 1
CCC[SiH2]C(O)CC>>CCC[SiH](O)CCC  56 ± 1  -47 ± 1
CCC[SiH2]C(O)CC>>CCCC(CC)[SiH2]O  60 ± 1  -36 ± 1
CCC[SiH2]C(O)CC>>CCC.CCC1O[SiH2]1  65 ± 1  +14 ± 1
CCC[SiH2]C(O)CC>>C/C=C/[SiH2]CCC.O  66 ± 1  +6 ± 1
CCC[SiH2]C(O)CC>>C/C=C\[SiH2]CCC.O  68 ± 1  +7 ± 1
CCC[SiH2]C(O)CC>>CC/C=[SiH]\CCC.O  70 ± 1  +27 ± 1
CCC[SiH2]C(O)CC>>CC.CCC[SiH2]C=O  91 ± 1  +17 ± 1
CO/C(N=N)=C(/N)P(O)OC>>CO/C(=N/N)C(=N)P(O)OC  7 ± 1  -8 ± 1